Computed barriers and reaction energies (gas phase, electronic energies; machine-learned potential)

reactant: C[C:1]1([OH:2])C=[N:3]1
product: C[C:1](C=[NH:3])=[O:2]
bonds: broken C1–N3, O2–H4; formed N3–H4
barrier: 27.1 ± 2.0 kcal/mol
reaction energy: -31.5 ± 0.4 kcal/mol

reactant: C[C:1]1(O)N=[CH:2]1
product: C/[C:1](O)=N/[CH:2]
bonds: broken C1–C2
barrier: 37.6 ± 0.4 kcal/mol
reaction energy: 13.0 ± 0.4 kcal/mol

reactant: C[C:1]1(O)N=[CH:2]1
product: C[CH:1](O)[N+]#[C-:2]
bonds: broken C1–C2, C2–H3; formed C1–H3
barrier: 38.1 ± 0.3 kcal/mol
reaction energy: -17.1 ± 0.3 kcal/mol

reactant: O[C:2]1([CH3:1])C=[N:3]1
product: O[C:2](C=[NH:3])=[CH2:1]
bonds: broken C1–H4, C2–N3; formed N3–H4
barrier: 45.2 ± 2.0 kcal/mol
reaction energy: -27.6 ± 0.4 kcal/mol

reactant: C[C:1]1([OH:2])N=[CH:3]1
product: C[C:1]1=N[CH:3]1[OH:2]
bonds: broken C1–O2; formed O2–C3
barrier: 56.8 ± 0.4 kcal/mol
reaction energy: -3.7 ± 0.3 kcal/mol